Calculated reactions, lowest barriers found (electronic energies, gas phase; products apart; from a machine-learned potential, ±0.6 kcal/mol)

Start: C=CS[C@H](C)[C@H](N)O

| product | barrier (kcal/mol) | reaction energy (kcal/mol) | kind |
|---|---|---|---|
| C=CSC(C)C=O.N | 44.0 | 9.7 | loss of ammonia |
| C=CC(N)O.CC=S | 48.8 | 23.2 |  |
| C/C=C(/N)O.CC=S | 50.4 | 16.6 |  |
| C=CSC(C)C=N.O | 54.5 | 11.8 | loss of water |
| C[C@H]1N[C@H](O)[C@@H](C)S1 | 59.6 | -17.1 |  |
| C=CS[C@H](N)[C@H](C)O | 67.4 | 1.1 |  |